[1,3] shift of a group, calculated (gas phase, electronic energies; closed-shell steps only)

reaction energy, barrier in kcal/mol
CN(C)/C=C(\Cl)CO → C=C(Cl)C(O)N(C)C: -3.4 ± 0.6, 55.6 ± 0.6
CNCCN1NC=NC1F → CNCCN1C(F)N1C=N: 29.0 ± 0.7, 64.9 ± 2.1
O=C=CC(=S)Cl → O=C(Cl)C=C=S: -2.5 ± 0.4, 14.9 ± 0.4
C#CSCC(C)(C)C → CC(C)(C)CC=C=S: -15.8 ± 0.6, 66.7 ± 0.6
C[P+](C)(CC(=O)OO)[Al-]([Cl])([Cl])[Cl] → C[Cl+][Al-]([Cl])([Cl])[P](C)CC(=O)OO: 60.9 ± 0.8, 99.9 ± 0.9
CNC#CN=O → CNC(=O)C#N: -102.2 ± 0.5, 50.0 ± 0.6
COC(C)C/C=C\SN → CO[C@H](C)C[C@@H](N)C=S: -6.9 ± 0.6, 62.0 ± 2.1
CC(N)(F)N(N)C=S → CC(N)(F)/N=C/SN: -5.4 ± 0.6, 70.7 ± 2.1
C=C=C(P)Cl → PC#CCCl: -2.3 ± 0.4, 55.7 ± 2.0
CSC(=S)CCl → C=C(SC)SCl: 12.8 ± 0.4, 59.7 ± 2.0
BNC1OOC(C)=C1O → BN[C@H]1O[C@@]1(O)C(C)=O: -53.0 ± 0.7, 12.3 ± 2.1
CC(N)(N)C(=O)SC[SiH3] → CC(N)(N)C(=S)OC[SiH3]: 18.1 ± 0.6, 63.9 ± 0.6
C/C(CS)=N/CCl → C=NC(C)(Cl)CS: -1.6 ± 0.5, 49.5 ± 0.5
CC1(Cl)C=C(F)CO1 → CC1=CC(F)(Cl)CO1: -5.3 ± 0.6, 29.1 ± 0.6
C=C1SC1C=C=S → S=C=CC1CC1=S: 11.3 ± 0.5, 29.5 ± 0.5